Calculated reactions, lowest barriers found (gas phase, electronic energies; reactants and products apart; closed-shell steps only; machine-learned potential, ±0.7 kcal/mol)

# C/C=C(/Cl)OC(C)(O)CS
  CC(=O)CS.CCC(=O)Cl   ΔE -10.0 kcal/mol, barrier 26.6 kcal/mol
  C=C(O)CS.CCC(=O)Cl   ΔE 0.5 kcal/mol, barrier 33.6 kcal/mol
  C/C(O)=C/S.CCC(=O)Cl   ΔE -5.0 kcal/mol, barrier 37.8 kcal/mol
  C/C=C(\O)Cl.CC(=O)CS   ΔE 9.4 kcal/mol, barrier 43.2 kcal/mol
  C[C@H](C(=O)Cl)[C@@](C)(O)CS   ΔE -20.2 kcal/mol, barrier 44.7 kcal/mol  ([1,3] shift of a group)

* * *

# C#C[C@](C)(N)[C@@H](F)CC
  C/C=C/F.C=C=C(C)N   ΔE 23.2 kcal/mol, barrier 61.1 kcal/mol
  C#CC(C)(N)/C=C/C.F   ΔE 13.8 kcal/mol, barrier 61.2 kcal/mol  (loss of hydrogen fluoride)
  C=C1N[C@]1(C)[C@@H](F)CC   ΔE 3.6 kcal/mol, barrier 88.2 kcal/mol
  C#CC(C)=N.CCCF   ΔE 18.4 kcal/mol, barrier 107.9 kcal/mol

* * *

# CC(=O)O.C[Si](C)(C)c1ccco1
  CC(=O)OC1([Si](C)(C)C)CC=CO1   ΔE 6.2 kcal/mol, barrier 38.3 kcal/mol  (addition)
  CC(=O)OC1C=C([Si](C)(C)C)OC1   ΔE 2.9 kcal/mol, barrier 39.6 kcal/mol  (addition)
  C=C(O)OC1([Si](C)(C)C)CC=CO1   ΔE 31.7 kcal/mol, barrier 54.7 kcal/mol  (addition)